Easiest reactions found, calculated (gas phase, no zero-point energy; relative to separate molecules; products apart, ions in contact; closed-shell steps only; from a machine-learned potential)

C=C1CCSCC1(N)C#N
→ C=C1CCSCC1=N.[C-]#[NH+]: barrier 234 ± 3 kJ/mol, ΔE 151 ± 3 kJ/mol
→ C=C1CCSC=C1C#N.N: barrier 299 ± 3 kJ/mol, ΔE 22 ± 3 kJ/mol
→ N#C[C@]1(N)C[C@@]12CCSC2: barrier 339 ± 9 kJ/mol, ΔE 24 ± 3 kJ/mol
→ C#CCCSCC(N)=C=N: barrier 365 ± 3 kJ/mol, ΔE 254 ± 3 kJ/mol

C[BH2-][S+](C)C(=O)CC(F)F
→ CBSC.O=CCC(F)F: barrier 80 ± 3 kJ/mol, ΔE -35 ± 3 kJ/mol
→ C[BH2-][S+](C)C(=O)/C=C/F.F: barrier 269 ± 3 kJ/mol, ΔE 86 ± 3 kJ/mol
→ C[BH2-]/[S+]=C(\CC(F)F)OC: barrier 283 ± 3 kJ/mol, ΔE 49 ± 3 kJ/mol
→ C.CBSC(=O)CC(F)F: barrier 303 ± 3 kJ/mol, ΔE -79 ± 3 kJ/mol
→ C[BH2-][S+](C)/C(O)=C\C(F)F: barrier 305 ± 3 kJ/mol, ΔE 58 ± 3 kJ/mol

CC(=S)C1(O)C=CC1
→ C=C/C=C(/O)C(C)=S: barrier 69 ± 2 kJ/mol, ΔE -63 ± 2 kJ/mol
→ C[C@]1(S)[C@H]2C=C[C@]21O: barrier 239 ± 2 kJ/mol, ΔE 114 ± 2 kJ/mol
→ C[C@H]1S[C@@H]2C=C[C@]12O: barrier 258 ± 2 kJ/mol, ΔE 11 ± 2 kJ/mol
→ C=C1S[C@H]2CC[C@@]12O: barrier 263 ± 3 kJ/mol, ΔE -14 ± 2 kJ/mol
→ C/C=C\C(=O)C(C)=S: barrier 341 ± 2 kJ/mol, ΔE -75 ± 2 kJ/mol

CCCS(=O)(=O)Cl.[CH2-][S+](C)C
→ CCC=S(=O)([O-])Cl.C[S+](C)C: barrier 32 ± 3 kJ/mol, ΔE -10 ± 3 kJ/mol

N=C(CN)C(=O)O
→ N=C1CNC1(O)O: barrier 255 ± 2 kJ/mol, ΔE 117 ± 2 kJ/mol
→ NCC1=NC1(O)O: barrier 269 ± 2 kJ/mol, ΔE 179 ± 2 kJ/mol
→ N#CCN.O.[C-]#[O+]: barrier 284 ± 2 kJ/mol, ΔE 81 ± 2 kJ/mol
→ N/C=C(/N)C(=O)O: barrier 284 ± 2 kJ/mol, ΔE -33 ± 2 kJ/mol
→ C=N.N=C=C(O)O: barrier 308 ± 2 kJ/mol, ΔE 300 ± 2 kJ/mol

C=N/C(O)=C\O.O=C1N=NP1
→ C=NC(O)(C=O)N1NC(=O)P1: barrier 14 ± 3 kJ/mol, ΔE -188 ± 3 kJ/mol
→ OC1=NCO[C@]2(N=NP2)[C@@H]1O: barrier 29 ± 3 kJ/mol, ΔE -161 ± 3 kJ/mol
→ C=N[C@](O)(C=O)[C@@]1(O)N=NP1: barrier 41 ± 3 kJ/mol, ΔE -108 ± 3 kJ/mol

C=COCC(=O)C=C(C)C
→ CC(C)=C=C1COC(C)O1: barrier 282 ± 2 kJ/mol, ΔE 41 ± 2 kJ/mol

CC(O)(O)Br.CN1NNC1=O
→ Br.CC(=O)O.CN1NNC1=O: barrier 31 ± 3 kJ/mol, ΔE -19 ± 3 kJ/mol

C[C@H]1[SiH2]CN(C)[C@@]1(N)C#CN
→ C#CN.CC1[SiH2]CN(C)C1=N: barrier 188 ± 3 kJ/mol, ΔE 37 ± 3 kJ/mol

C=C[Si@H](N)[C@H](C)CC
→ C[C@H]1CC[C@@H](C)[Si@H]1N: barrier 295 ± 9 kJ/mol, ΔE -61 ± 2 kJ/mol
→ C=C.CCC(C)[SiH]=N: barrier 321 ± 2 kJ/mol, ΔE 216 ± 2 kJ/mol
→ CC[C@@H](C)[Si@H]1N[C@@H]1C: barrier 346 ± 2 kJ/mol, ΔE 112 ± 2 kJ/mol
→ C[C@@H]1CCCC[Si@@H]1N: barrier 389 ± 2 kJ/mol, ΔE -84 ± 2 kJ/mol
→ CC[C@H]1CCC[Si@@H]1N: barrier 402 ± 2 kJ/mol, ΔE -65 ± 2 kJ/mol

NC1C=C1O.OC/C=C/CS
→ N[C@H]1[C@@H](O)[C@@H]1[C@H](/C=C\S)CO: barrier 122 ± 3 kJ/mol, ΔE -191 ± 3 kJ/mol
→ N[C@H]1C(=O)[C@H]1[C@@H](CS)CCO: barrier 132 ± 3 kJ/mol, ΔE -176 ± 3 kJ/mol
→ NC1=C[C@]1(O)[C@H](CS)CCO: barrier 136 ± 3 kJ/mol, ΔE -143 ± 3 kJ/mol

C=C(SC)C(C)(C)C(=O)[SiH2]C
→ CS[C@H]1C[Si@H](C)C(=O)C1(C)C: barrier 182 ± 3 kJ/mol, ΔE -101 ± 3 kJ/mol
→ C=C(SC)C(C)(C)[C@H]1O[Si@@H]1C: barrier 220 ± 3 kJ/mol, ΔE -31 ± 3 kJ/mol
→ C=C(C)C(=C)SC.C[SiH2]C=O: barrier 281 ± 3 kJ/mol, ΔE 110 ± 3 kJ/mol
→ C=C(SC)C(C)C.C[SiH]=C=O: barrier 333 ± 3 kJ/mol, ΔE 138 ± 3 kJ/mol
→ C[SiH2]C1(C)OCC(=S)C1(C)C: barrier 363 ± 3 kJ/mol, ΔE -31 ± 3 kJ/mol